Computed reactions, easiest found (electronic energies, gas phase; machine-learned potential, ±3 kJ/mol)

CO[C@]12C[C@H](O[C@@H]1P)O2
* C=C(OC)C(P)OC=O, activation energy 132 kJ/mol   energy change -96 kJ/mol
* C=COC(P)C(=O)OC, activation energy 136 kJ/mol   energy change -100 kJ/mol
* CO[C@@]1(C=P)C[C@H](O)O1, activation energy 209 kJ/mol   energy change -35 kJ/mol